Computed reactions, easiest found (gas phase, no zero-point energy; closed-shell steps only; machine-learned potential, ±0.5 kcal/mol)

product, barrier, reaction energy (kcal/mol)

CO/C=C\CN
CO/C=[C-]\C[NH3+]	69	+67  ([1,3] hydrogen shift)
CNC/C=C\O	72	-10
COCC1CN1	86	+12